Substituent effects on [R]CC#N with 1,3-butadiene (addition), computed (gas phase, electronic energies; relative to separate molecules; lowest routes found; from a machine-learned potential, ±3 kJ/mol)

R = silyl: C=CC=C.N#CC[SiH3] → C=CC(C)N=C=C[SiH3]

R,barrier relative to R = H / kJ/mol,reaction energy / kJ/mol
methoxycarbonyl,-39,+2
silyl,-23,+14
trifluoromethyl,-19,+23
methylthio,-17,+26
cyclopropyl,-9,+36
methyl,-6,+40
H,0,+43
(R = H: 191 kJ/mol)